Isomers, calculated energies in kJ/mol (gas phase, no zero-point energy; best shapes found; machine-learned potential, ±1.8 kJ/mol)

| isomer | energy |
|---|---|
| NC(=S)C1C=C1 | 0 |
| N=C(S)C1C=C1 | 50 |
| NC(S)=C1C=C1 | 111 |